Calculated reaction energies (gas phase, no zero-point energy; products apart; closed-shell steps only; ±0.6 kcal/mol)

{"reactant": "C=C1C[C@@](C)(F)[C@@H]1O", "reactions_kcal_mol": [{"product": "C=C1CC(=C)C1O.F", "reaction_energy": 21, "type": "loss of hydrogen fluoride"}, {"product": "C=C1C=C(C)C1O.F", "reaction_energy": 17, "type": "loss of hydrogen fluoride"}, {"product": "C[C@@]12C[C@@](C)(F)[C@@H]1O2", "reaction_energy": 11}, {"product": "C=C(C=O)CC(C)F", "reaction_energy": -14}]}